Calculated relative energies of isomers, kJ/mol (gas phase, electronic energies; best shapes found; from a machine-learned potential)

| isomer | energy |
|---|---|
| C=CC(C)=C=C=CN([SiH3])OC | 0 |
| CON([SiH3])C=C=C1C(C)=C1C | 113 ± 3 |
| CON([SiH3])C#CC1=C(C)C1C | 114 ± 3 |

---

| isomer | energy |
|---|---|
| C[C+](C)CCl | 0 |
| CC(C)[CH+]Cl | 34 ± 1 |
| C[CH+]CCCl | 42 ± 1 |

---

| isomer | energy |
|---|---|
| N#CC(S)(CCl)C(=O)Cl | 0 |
| N#CC(Cl)(CS)C(=O)Cl | 6 ± 3 |
| N=C1SCC1(Cl)C(=O)Cl | 15 ± 3 |
| N#C[C@]1(Cl)CS[C@]1(O)Cl | 52 ± 3 |
| O=C(Cl)C1(Cl)[C]NSC1 | 160 ± 3 |

---

| isomer | energy |
|---|---|
| C[C@H]1CNC[C@@]1(C=N)OBO | 0 |
| C[C@H]1CNC[C@](BO)(C=N)O1 | 129 ± 3 |
| C=NCC(C)O/C(BO)=C\N | 175 ± 3 |
| C[C@H]1CN2C[C@@](BO)(O1)[C@H]2N | 212 ± 3 |

---

| isomer | energy |
|---|---|
| CC/C=N/N=C=CF | 0 |
| C=NN=C=C(F)CC | 0 |
| CC/C=N\N=C=CF | 5 ± 2 |
| CCC/N=N\C#CF | 133 ± 2 |
| CC/C=N/N=C/[C]F | 156 ± 2 |

---

| isomer | energy |
|---|---|
| CN(CC=S)C(=O)C=O | 0 |
| CN(C)c1oc[s+]c1[O-] | 99 ± 3 |
| CN1CC(S)OC1=C=O | 132 ± 3 |
| C=[N+]1CC(S)O/C1=C\[O-] | 153 ± 3 |
| CN(CC=S)C(O)=C=O | 157 ± 3 |